Easiest reactions found, calculated (gas phase, no zero-point energy; reactants and products apart)

**CC(N)C(N)=C=N**
1. CC(N)C(=N)[C]N; Ea = 38.3 ± 0.5 kcal/mol, ΔE = 16.1 ± 0.5 kcal/mol  ([1,4] hydrogen shift)
2. C/C=C(\N)C#N.N; Ea = 39.0 ± 0.5 kcal/mol, ΔE = -15.9 ± 0.5 kcal/mol  (loss of ammonia)
3. CC(N)C(=N)C=N; Ea = 47.5 ± 0.5 kcal/mol, ΔE = -17.3 ± 0.5 kcal/mol  ([1,3] hydrogen shift)
4. C[C@@H]1N[C@@]1(N)[C]N; Ea = 53.0 ± 0.5 kcal/mol, ΔE = 28.2 ± 0.5 kcal/mol
5. C=CN.NC#CN; Ea = 66.0 ± 0.5 kcal/mol, ΔE = 34.8 ± 0.5 kcal/mol
6. C.N#C/C(N)=C/N; Ea = 68.5 ± 0.5 kcal/mol, ΔE = -16.1 ± 0.5 kcal/mol  (loss of methane)
7. CC=N.N=C=CN; Ea = 77.2 ± 0.5 kcal/mol, ΔE = 22.6 ± 0.5 kcal/mol
8. CCN.N=C=C=N; Ea = 114.5 ± 0.5 kcal/mol, ΔE = 40.9 ± 0.5 kcal/mol
**C#C[C@@H]1C[C@@H]1NN**
1. C=C=CC/C=N/N; Ea = 30.0 ± 0.5 kcal/mol, ΔE = -18.3 ± 0.5 kcal/mol
2. C#CC(C)/C=N/N; Ea = 89.0 ± 0.5 kcal/mol, ΔE = -17.6 ± 0.5 kcal/mol
**FCNC1CN=NC1**
1. C=NC1CN=NC1.F; Ea = 44.9 ± 0.6 kcal/mol, ΔE = 14.1 ± 0.6 kcal/mol  (loss of hydrogen fluoride)
2. FCNC1CC1.N#N; Ea = 44.9 ± 0.6 kcal/mol, ΔE = -29.3 ± 0.6 kcal/mol  (loss of nitrogen)
3. C=CNCF.[CH2-][N+]#N; Ea = 52.9 ± 0.6 kcal/mol, ΔE = 33.4 ± 0.6 kcal/mol  (retro-[3+2] cycloaddition)
4. C1=CN=NC1.NCF; Ea = 65.3 ± 0.6 kcal/mol, ΔE = 13.6 ± 0.6 kcal/mol
5. FCNC1C=NN=C1.[H][H]; Ea = 69.5 ± 0.6 kcal/mol, ΔE = 32.0 ± 0.6 kcal/mol  (loss of hydrogen)
6. C=NNC/C=N/CF; Ea = 70.0 ± 0.6 kcal/mol, ΔE = 18.0 ± 0.6 kcal/mol
**CNC(Br)CCl.N#CC1(F)NO1**
1. C=NC(Br)CCl.N#CC(N)(O)F; Ea = 35.4 ± 2.3 kcal/mol, ΔE = -50.4 ± 0.8 kcal/mol
2. CN(C(=N)[C@@]1(F)NO1)[C@H](Br)CCl; Ea = 48.1 ± 0.8 kcal/mol, ΔE = -16.4 ± 0.8 kcal/mol  (addition)
**C=N/C(Cl)=N\S/N=N/C(=C)C**
1. C=C(C)N1CN=C(Cl)N=S=N1; Ea = 36.1 ± 0.8 kcal/mol, ΔE = -2.5 ± 0.8 kcal/mol  (ring closure (ring of 7))
**C=CN(C)C(=O)/C(Br)=C(/C)O**
1. C=CN(C)/C(O)=C(\Br)C(C)=O; Ea = 5.3 ± 0.8 kcal/mol, ΔE = 4.9 ± 0.8 kcal/mol  ([1,5] hydrogen shift)
2. CC(=O)C1(Br)CCN(C)C1=O; Ea = 48.2 ± 0.8 kcal/mol, ΔE = -25.6 ± 0.8 kcal/mol
3. C=CN(C)C(=O)C(Br)C(C)=O; Ea = 75.3 ± 0.8 kcal/mol, ΔE = -2.9 ± 0.8 kcal/mol
4. C/N=C\CC(C)(O)C(Br)=C=O; Ea = 76.0 ± 0.8 kcal/mol, ΔE = 29.2 ± 0.8 kcal/mol  ([3,3] sigmatropic shift)
**BC(=C)C(C)(O)N(C)N**
1. C=C([BH2-][NH+](C)N)C(C)=O; Ea = 35.7 ± 0.6 kcal/mol, ΔE = -31.8 ± 0.6 kcal/mol
2. BC(=C)C(C)=O.CNN; Ea = 70.7 ± 0.6 kcal/mol, ΔE = 9.9 ± 0.6 kcal/mol
3. BC(=C)C(=O)N(C)N.C; Ea = 84.6 ± 0.7 kcal/mol, ΔE = -4.9 ± 0.6 kcal/mol  (loss of methane)
**C#COCC1(S)[C@@H]2C[C@H]21**
1. C=C(S)[C@H]1C[C@H]1C=C=O; Ea = 48.9 ± 0.6 kcal/mol, ΔE = -59.6 ± 0.7 kcal/mol
2. C#COCC(=S)C1CC1; Ea = 50.6 ± 0.6 kcal/mol, ΔE = -21.8 ± 0.7 kcal/mol
3. C=C1OCC2(S1)[C@@H]1C[C@H]12; Ea = 53.7 ± 2.1 kcal/mol, ΔE = -43.0 ± 0.6 kcal/mol
4. C#COCC1=CCC1S; Ea = 62.1 ± 0.7 kcal/mol, ΔE = -17.0 ± 0.6 kcal/mol